Isomers by computed energy, kJ/mol (gas phase, no zero-point energy; best shapes found; ±2 kJ/mol)

| isomer | energy |
|---|---|
| CC1=NO[C@@H](O)[C@@H]1C | 0 |
| C/C(=N/O)C(C)C=O | 44 |
| C[C@@H](C=O)[C@H](C)N=O | 118 |
| C/C(=C\O)C(C)N=O | 144 |